Loss of formaldehyde: 12 computed examples (gas phase, electronic energies; products apart; closed-shell steps only)

reaction energy, barrier in kJ/mol
C=C=NC(C=C)OC | C=C/C=N\C=C.C=O | 16 ± 2 | 188 ± 2
C/C=C1\[C@H](C)C[C@@]1(C)CO | C=O.CCC1=C(C)CC1C | 91 ± 2 | 194 ± 2
C=C=NC(C=C)OC | C=C=N/C=C/C.C=O | 33 ± 2 | 206 ± 2
C=C([C@H]1CO1)[C@H](C)OC | C/C=C(\C)C1CO1.C=O | 42 ± 2 | 206 ± 2
C=C([C@H]1CO1)[C@H](C)OC | C/C=C(/C)C1CO1.C=O | 46 ± 2 | 207 ± 2
COC/C=N/C(N)N | C=CNC(N)N.C=O | 41 ± 2 | 225 ± 2
CC(F)C(=C=O)CCO | C=C(C=O)C(C)F.C=O | 75 ± 3 | 248 ± 3
C=C=C=C(C)CO | C=C=C=CC.C=O | 88 ± 1 | 290 ± 8
CC[C@H](O)[C@@H](C)C=O | C=CC(O)CC.C=O | 137 ± 1 | 339 ± 2
C/C=C/C(CO)[SiH2]C | C/C=C/C[SiH2]C.C=O | 79 ± 2 | 368 ± 2
CC(C)(CCO)N=O | C=O.CC(C)(C)N=O | 69 ± 2 | 390 ± 2
C/N=C(/F)OC | C/N=C/F.C=O | 79 ± 2 | 414 ± 2